[1,3] hydrogen shift: 25 computed examples (gas phase, no zero-point energy; closed-shell steps only)

(reaction energy, barrier; kcal/mol)
CS(=O)(=O)OCc1cccs1>>C=S(=O)(O)OCc1cccs1  48.5 ± 0.8  68.3 ± 0.8
CS(=O)(=O)/C=C/B(O)O>>C=S(=O)(O)/C=C/B(O)O  48.1 ± 0.6  65.5 ± 0.6
O=[N+]([O-])/C=C\B(O)O>>[O-][N+](O)=C=CB(O)O  37.5 ± 0.6  66.5 ± 0.6
CC(=O)CCOS(C)(=O)=O>>C/C(O)=C\COS(C)(=O)=O  12.2 ± 0.7  67.1 ± 0.7
C=C(N)[C@@]1(C)C[C@@H]1N>>C=C(N)[C@@]1(C)[CH-][C@@H]1[NH3+]  69.9 ± 0.6  72.6 ± 0.6
NC/C=C/B(O)O>>N/C=C/CB(O)O  -4.0 ± 0.5  75.1 ± 0.5
CS(=O)(=O)OCS>>C=S(=O)(O)OCS  48.0 ± 0.5  70.0 ± 0.5
CC(C)N/C(N)=C\Cl>>CC(C)NC(=N)CCl  -9.1 ± 0.6  49.5 ± 0.6
Nc1ccnc(O)c1>>NC1=CC=NC(=O)C1  21.1 ± 0.6  70.6 ± 0.6
Oc1cc(F)ccn1>>O=C1CC(F)=CC=N1  23.9 ± 0.6  74.5 ± 0.6
CC[C@@H](C)C(=S)[C@@H](C)F>>CCC(C)/C(S)=C(/C)F  1.4 ± 0.6  56.4 ± 0.6
O=C(O)CNC1CC1>>OC(O)=CNC1CC1  21.7 ± 0.6  76.3 ± 0.6
OC1=C2OCN2C=C1>>O=C1C=CN2COC12  -19.0 ± 0.6  58.9 ± 0.6
CS(=O)(=O)OC[SiH3]>>C=S(=O)(O)OC[SiH3]  48.5 ± 0.5  68.4 ± 0.5
CCC(=C=CN)C(C)=O>>C=C(O)C(=C=CN)CC  10.8 ± 0.6  70.5 ± 0.6
CN/C=C(/S)C(C)P>>CNCC(=S)C(C)P  0.1 ± 0.6  53.9 ± 0.6
BNC(=O)O>>BN=C(O)O  27.7 ± 0.3  54.5 ± 0.4
Oc1cc(OC(F)(F)F)ccn1>>O=C1CC(OC(F)(F)F)=CC=N1  23.2 ± 0.8  74.1 ± 0.8
CSc1ccnc(O)c1>>CSC1=CC=NC(=O)C1  23.7 ± 0.6  72.4 ± 0.7
CC(=S)[SiH2]C(=N)F>>CC(=S)/[SiH]=C(\N)F  18.4 ± 0.5  58.1 ± 0.5
CS(=O)(=O)OCOC(F)(F)F>>C=S(=O)(O)OCOC(F)(F)F  49.1 ± 0.8  70.7 ± 0.8
CS(=O)COS(C)(=O)=O>>[CH2-][S+](O)COS(C)(=O)=O  25.8 ± 0.7  51.6 ± 0.6
C=C(C)NCC(=O)O>>CC(C)=NCC(=O)O  -1.2 ± 0.6  66.2 ± 0.6
CS(=O)(=O)OCN>>C=S(=O)(O)OCN  49.4 ± 0.5  68.9 ± 0.5
C=C(O)/C(N)=C\S>>CC(=O)/C(N)=C\S  -11.2 ± 0.5  56.7 ± 0.5